Calculated reaction path (gas phase, no zero-point energy; machine-learned potential, ±0.4 kcal/mol)

C=C(C)OC(C)(C)C#CCO → CC(=O)CC(=C=C(C)C)CO ([3,3] sigmatropic shift)

Reactant (Å):
C -2.62 0.82 0.79
C -1.56 1.06 0.01
C -1.59 1.01 -1.48
O -0.40 1.48 0.63
C 0.85 0.81 0.35
C 1.66 1.00 1.62
C 1.56 1.48 -0.82
C 0.65 -0.62 0.10
C 0.48 -1.80 -0.11
C 0.30 -3.24 -0.32
O -0.26 -3.89 0.81
H -3.57 0.58 0.34
H -2.54 0.87 1.86
H -2.60 0.78 -1.82
H -1.28 1.97 -1.90
H -0.92 0.24 -1.87
H 1.15 0.53 2.46
H 1.76 2.07 1.83
H 2.65 0.56 1.51
H 1.65 2.54 -0.62
H 1.02 1.34 -1.76
H 2.56 1.05 -0.93
H -0.40 -3.41 -1.14
H 1.25 -3.68 -0.60
H 0.24 -3.61 1.58

Transition state (Å), 22.0 kcal/mol above it:
C -1.75 -0.17 0.51
C -1.23 0.90 -0.17
C -1.64 1.23 -1.58
O -0.20 1.53 0.32
C 1.30 0.65 0.32
C 1.86 1.09 1.65
C 2.00 1.25 -0.87
C 0.93 -0.70 0.21
C -0.11 -1.40 0.13
C -0.69 -2.75 -0.05
O -1.44 -3.18 1.07
H -2.61 -0.70 0.13
H -1.58 -0.25 1.58
H -2.54 0.70 -1.87
H -1.82 2.30 -1.67
H -0.83 0.98 -2.27
H 1.27 0.68 2.47
H 1.84 2.18 1.70
H 2.89 0.75 1.74
H 1.97 2.34 -0.80
H 1.53 0.93 -1.80
H 3.04 0.93 -0.88
H -1.38 -2.75 -0.89
H 0.12 -3.44 -0.27
H -0.86 -3.16 1.83

Product (Å), at -26.6 kcal/mol:
C -1.96 -0.28 0.32
C -1.78 1.20 0.11
C -1.63 1.67 -1.32
O -1.75 1.97 1.04
C 1.63 0.28 0.05
C 2.36 0.79 1.26
C 2.23 0.61 -1.28
C 0.51 -0.39 0.16
C -0.64 -1.02 0.28
C -0.71 -2.52 0.40
O -1.35 -2.93 1.59
H -2.62 -0.70 -0.45
H -2.43 -0.44 1.29
H -2.61 1.64 -1.79
H -1.24 2.68 -1.34
H -0.98 0.99 -1.88
H 1.85 0.52 2.18
H 2.45 1.88 1.21
H 3.37 0.38 1.29
H 2.30 1.69 -1.41
H 1.65 0.20 -2.10
H 3.25 0.21 -1.35
H -1.31 -2.93 -0.41
H 0.30 -2.94 0.32
H -0.84 -2.59 2.33

Changing bonds at start, saddle and product (Å; atoms numbered as listed): O4–C5 1.44, 1.74, 3.90; C1–C9 4.16, 2.08, 1.52